Isomers by computed energy, kcal/mol (electronic energies, gas phase; best shapes found; ±0.7 kcal/mol)

BC(=C)/C=C(C)\C=N\CC  0
B/C(C)=C/C(C)=C=NCC  5
CCN=C=C(C)[C@@H]1B[C@@H]1C  27

---

CC(=O)CC(=O)NCN  0
NCNC(=O)CCC=O  4
NCNC(=O)/C=C\CO  16
NCNC(=O)/C=C/CO  17
NCNC(=O)CC1CO1  25
NC/N=C(\O)CC1CO1  40
NC/N=C(/O)CC1CO1  43
NCN/C(O)=C\C1CO1  48

---

O=C1NC(=O)C(Cc2ccccc2)N1  0
O=C1N=C(O)C(Cc2ccccc2)N1  16
NC(=O)C(Cc1ccccc1)N=C=O  17
O=C1NC(O)=NC1Cc1ccccc1  17
O=C1NC(=O)N2[C@@H]1CC1=CC=CC[C@@H]12  22
NC(Cc1ccccc1)C(=O)N=C=O  28

---

CC(=O)CNC(=O)CC(C)C  0
CC(C)CC1=NCC(C)(O)O1  8
C=C1CNC(O)(CC(C)C)O1  25
CC(=O)C[NH2+]/C([O-])=C/C(C)C  45